Partners for COc1ccccn1: lowest calculated barriers found (electronic energies, gas phase; relative to separate molecules; ±0.8 kcal/mol)

- hydrogen bromide → COC1=CC(Br)C=CN1 (barrier 17.9 kcal/mol, reaction energy 8.2 kcal/mol)
- 1,3-butadiene → C=C[C@H]1C[C@H]2C=C[C@@H]1N=C2OC (barrier 28.8 kcal/mol, reaction energy -5.8 kcal/mol)
- isoprene → C=C(C)[C@H]1C[C@@H]2C=C[C@@]1(OC)N=C2 (barrier 32.7 kcal/mol, reaction energy 5.7 kcal/mol)
- hydrogen cyanide → COC1=N[C@H]2C=C[C@@H]1N=C2 (barrier 39.8 kcal/mol, reaction energy 14.2 kcal/mol)
- silane → COC1=NCC=CC1[SiH3] (barrier 41.2 kcal/mol, reaction energy -2.1 kcal/mol)
- methyl vinyl ether → CO[C@H]1C[C@@H]2C=C[C@@]1(OC)N=C2 (barrier 39.8 kcal/mol, reaction energy 5.8 kcal/mol)
- phosphaethene → COC1=N[C@H]2C=C[C@@H]1PC2 (barrier 13.3 kcal/mol, reaction energy -17.2 kcal/mol)
- pyridine → COC1=N[C@H]2C=C[C@@H]1[C@@H]1C=CC=N[C@@H]12 (barrier 44.4 kcal/mol, reaction energy 22.3 kcal/mol)
- 1-methoxybutadiene → COC1=C[C@H]2CC=C[C@@H](OC)[C@H]2C=N1 (barrier 43.4 kcal/mol, reaction energy -2.0 kcal/mol)